Loss of hydrogen fluoride, calculated barrier and reaction energy (gas phase, no zero-point energy; products apart; closed-shell steps only; ±3 kJ/mol)

(barrier, reaction energy; kJ/mol)
C=C[C@@](C)(OC)[C@@H](O)F>>C=CC(C)(C=O)OC.F  189  +49
OCC/C(CO)=C(/Cl)NCF>>C=N/C(Cl)=C(/CO)CCO.F  205  +49
CO[C@@]1(F)OC(CF)=C[Si@H]1C>>COc1oc(CF)c[si]1C.F  235  +153
CC/C(C(C)=O)=C(\F)NO>>CCC(=C=NO)C(C)=O.F  257  +77
FC/C=C\CCl>>C=C/C=C/Cl.F  306  +27
CCC(F)=C(C)C>>CCC1=C(C)C1.F  384  +184